Lowest calculated barriers found (electronic energies, gas phase; reactants and products apart; closed-shell steps only; machine-learned potential)

reaction, barrier, reaction energy (kJ/mol)
CCC(F)C(BNC)=C=O>>CC[C@H](F)[C@H]1BN(C)C1=O,280 ± 3,-3 ± 3
CCC(F)C(BNC)=C=O>>CC[C@H](F)[C@@H]1BN(C)C1=O,290 ± 3,-3 ± 3
CCC(F)C(BNC)=C=O>>CNB[C@H]1C(=O)CC[C@@H]1F,292 ± 3,-55 ± 3
CCC(F)C(BNC)=C=O>>C=C.CNB/C(C=O)=C\F,304 ± 3,+144 ± 3
CCC(F)C(BNC)=C=O>>B=NC.CCC(F)C#CO,306 ± 3,+313 ± 3
CCC(F)C(BNC)=C=O>>CC[C@H](F)[C@]1(C=O)BN1C,345 ± 9,+148 ± 3
CCC(F)C(BNC)=C=O>>CNB[C@H]1C(=O)[C@@H](C)[C@H]1F,363 ± 3,+29 ± 3
CC1NC=C1F.O=c1ccnno1>>C[C@H]1N=C[C@]1(F)[C@H]1CC(=O)ON=N1,80 ± 4,-135 ± 4
CC1NC=C1F.O=c1ccnno1>>C[C@H]1N=C[C@]1(F)[C@@]1(O)C=CN=NO1,118 ± 4,-51 ± 4
CC1NC=C1F.O=c1ccnno1>>CC1=C(F)[C@H]([C@]2(O)C=CN=NO2)N1,167 ± 4,-24 ± 4
CC(C)[C@@H]1[C@H]2CCC[C@H]21>>CC(C)=CC1CCCC1,338 ± 2,-18 ± 2
CC(C)[C@@H]1[C@H]2CCC[C@H]21>>C[C@H]1C[C@@H]1C1CCCC1,375 ± 8,+21 ± 2
CCC(=O)C#CC(Cl)NN>>CCC(=O)C#C/C=N\N.Cl,101 ± 3,+15 ± 3
CCC(=O)C#CC(Cl)NN>>CCC(=O)C#CC(=N)Cl.N,247 ± 3,-48 ± 3
CCC(=O)C#CC(Cl)NN>>CCC(O)=C=C=C(Cl)NN,279 ± 3,+68 ± 3
C[C@@]1(Cl)[C@H]2C[C@H]21>>CC1=CCC1Cl,149 ± 2,-72 ± 2
C[C@@]1(Cl)[C@H]2C[C@H]21>>C=C1[C@@H]2C[C@H]12.Cl,175 ± 2,+120 ± 2
C[C@@]1(Cl)[C@H]2C[C@H]21>>C=C/C=C(\C)Cl,185 ± 2,-105 ± 2
C[C@@]1(Cl)[C@H]2C[C@H]21>>CC1=CC1CCl,262 ± 2,+29 ± 2
COCCC(=S)C=O>>C=[O+]CC/C([S-])=C\O,205 ± 9,+187 ± 9
COCCC(=S)C=O>>C=CC(=S)C=O.CO,233 ± 2,+62 ± 2
COCCC(=S)C=O>>COCC[C]S.[C-]#[O+],261 ± 2,+205 ± 2
COCCC(=S)C=O>>COC/C=C(\S)C=O,266 ± 2,-13 ± 2
C1=NC2=C3CC132.CSc1csc(O)n1>>Oc1nc(SC[C@]23C[C@]24C=N[C@H]34)cs1,185 ± 4,-218 ± 4
CCO[C@]1(SN)O[C@@H]1C>>CCOC(SN)C(C)=O,235 ± 3,-81 ± 3
CCO[C@]1(SN)O[C@@H]1C>>CCOC(C)C(=O)SN,237 ± 3,-117 ± 3
CCO[C@]1(SN)O[C@@H]1C>>C=CC(O)(OCC)SN,244 ± 3,-44 ± 3
CCO[C@]1(SN)O[C@@H]1C>>C=C.C[C@H]1O[C@]1(O)SN,281 ± 3,+71 ± 3
O=C=C=NO.S/C(=C/Cl)[C-]1C2O[S+]12>>O=C1/C(=N/O)[C@H]2OS[C@@]12/C(S)=C\Cl,50 ± 4,-156 ± 4
O=C=C=NO.S/C(=C/Cl)[C-]1C2O[S+]12>>O=C1/C(=N\O)[C@]2(/C(S)=C\Cl)SO[C@H]12,55 ± 4,-140 ± 4
O=C=C=NO.S/C(=C/Cl)[C-]1C2O[S+]12>>ON=C=C(O)S/C(=C/Cl)[C-]1C2O[S+]12,132 ± 4,-69 ± 4
CC(=N)ON(C)C>>C=NC.CC(N)=O,166 ± 2,-121 ± 2
CC(=N)ON(C)C>>CC(=O)NN(C)C,231 ± 9,-96 ± 2
CC(=N)ON(C)C>>C=NC.CC(=N)O,240 ± 2,-77 ± 2
CC(=N)ON(C)C>>C=C=N.CN(C)O,353 ± 2,+162 ± 2
CC(=N)ON(C)C>>C.CN(C)OC#N,460 ± 2,+113 ± 2
C/C(=C/N=N)CS>>C/C(=C/N=[NH2+])C[S-],178 ± 2,+135 ± 2
C/C(=C/N=N)CS>>CC1(CS)C=NN1,213 ± 2,+39 ± 2
C/C(=C/N=N)CS>>CC1C=NNSC1,251 ± 2,-31 ± 2
C/C(=C/N=N)CS>>CC1(CN=N)CS1,254 ± 2,+4 ± 2
C/C(=C/N=N)CS>>C[C@H]1C=NN[C@H]1S,264 ± 3,-68 ± 2
S[C@H]1[C@@H]2CCC[C@H]12>>S=CC1CCCC1,241 ± 2,-22 ± 2
S[C@H]1[C@@H]2CCC[C@H]12>>SCC1C=CCC1,293 ± 2,-25 ± 2